Loss of acetaldehyde: 6 computed examples (electronic energies, gas phase; products apart; closed-shell steps only; ±0.6 kcal/mol)

(barrier, reaction energy; kcal/mol)
C=NC(=C)OC(C)O | C=NC(=C)O.CC=O | 47.3 | 12.1
C=N/C(OC(C)=O)=C(/N)CC | C=NC(=O)C(=N)CC.CC=O | 57.4 | 24.8
C=C(C)[C@H](Cl)C[C@@H](C)O | C=C(C)C(C)Cl.CC=O | 91.8 | 12.8
C=CO[C@]1(Cl)C[C@]1(S)OC | CC=O.COC1(S)C=C1Cl | 59.6 | 25.7
C=C(C(=O)OCC)C(C)CC | CC=O.CCC(C)C(C)=C=O | 68.4 | 30.1
CC(O)Sc1ccco1 | CC=O.Sc1ccco1 | 45.2 | 15.7